Lowest calculated barriers found (gas phase, electronic energies; products in contact)

reactant: CSCN(C#[NH+])C(C)(C)C
product: C=S.C=[N+](C=N)C(C)(C)C
reaction energy: +25.0 ± 0.7 kcal/mol
barrier: 42.4 ± 0.7 kcal/mol

reactant: CSCN(C#[NH+])C(C)(C)C
product: C.CS/C=[N+](/C#[NH+])[C-](C)C
reaction energy: +65.7 ± 2.1 kcal/mol
barrier: 104.9 ± 0.7 kcal/mol